Calculated reactions (gas phase, no zero-point energy; closed-shell steps only; machine-learned potential)

reactant: N=C(CC1CCC1)OCBr
product: N#CCC1CCC1.OCBr
barrier: 57 ± 1 kcal/mol

reactant: N=C(CC1CCC1)OCBr
product: N/C(=C/C1CCC1)OCBr
barrier: 70 ± 1 kcal/mol

reactant: CC#C/N=C(\C)S
product: CC#CNC(C)=S
barrier: 28 ± 1 kcal/mol

reactant: Cc1ccc(C(O)S)cc1
product: Cc1ccc(C=S)cc1.O
barrier: 40 ± 1 kcal/mol

reactant: Cc1ccc(C(O)S)cc1
product: Cc1ccc(C=O)cc1.S
barrier: 41 ± 1 kcal/mol

reactant: Cc1ccc(C(O)S)cc1
product: Cc1ccccc1.OC=S
barrier: 72 ± 1 kcal/mol

reactant: Cc1ccc(C(O)S)cc1
product: CC1=CC[C@@]2(C=C1)O[C@@H]2S
barrier: 80 ± 1 kcal/mol

reactant: Cc1ccc(C(O)S)cc1
product: Cc1ccccc1.O=CS
barrier: 85 ± 1 kcal/mol

reactant: Cc1ccc(C(O)S)cc1
product: C=C1C=CC(C(O)S)C=C1
barrier: 100 ± 1 kcal/mol

reactant: NCC=C=NCN
product: C=N.N#CCCN
barrier: 28 ± 1 kcal/mol

reactant: NCC=C=NCN
product: N#CC(CN)CN
barrier: 44 ± 2 kcal/mol

reactant: NCC=C=NCN
product: C=N.N=C=CCN
barrier: 50 ± 2 kcal/mol

reactant: NCC=C=NCN
product: C=NC#CCN.N
barrier: 55 ± 1 kcal/mol

reactant: NCC=C=NCN
product: C#CNCN.C=N
barrier: 57 ± 1 kcal/mol